Isomers, calculated energies in kcal/mol (electronic energies, gas phase; best shapes found; from a machine-learned potential, ±0.8 kcal/mol)

CO[C@]1(S)B(C)C=C(C)[C@H]1N  0.0
COC1=[S+][BH-](C)C=C(C)C1N  6.0
C[OH+]C12S[B-]1(C)C=C(C)C2N  24.3